Loss of acetic acid: 7 computed examples (gas phase, electronic energies; products apart; closed-shell steps only; ±0.6 kcal/mol)

(barrier, reaction energy; kcal/mol)
COCN(C)OC(C)=O>>C/N=C/OC.CC(=O)O  40.7  -34.9
C=NOC(C)(O)O>>C=NO.CC(=O)O  38.1  0.0
COCN(C)OC(C)=O>>C=NCOC.CC(=O)O  42.2  -21.6
C=C=NNC(C)(O)O>>C=CN=N.CC(=O)O  48.7  -8.7
C=C=NNC(C)(O)O>>C=C=NN.CC(=O)O  41.1  -0.5
C=NOC(C)(O)O>>CC(=O)O.CN=O  46.1  12.9
COCN(C)OC(C)=O>>C/N=C\OC.CC(=O)O  39.3  -30.4